Computed reactant, transition state and product (gas phase, no zero-point energy; machine-learned potential, ±2 kJ/mol)

ON1CC[SiH2]C1 → C=NCC[SiH2]O

Reactant (Å):
O 0.06 -1.17 -1.45
N 0.09 -1.25 -0.00
C -1.12 -0.54 0.43
C -1.09 0.94 -0.01
Si 0.74 1.36 0.05
C 1.26 -0.44 0.40
H 0.20 -2.09 -1.71
H -1.14 -0.62 1.52
H -1.98 -1.08 0.03
H -1.47 1.04 -1.02
H -1.71 1.56 0.65
H 1.11 2.27 1.16
H 1.27 1.92 -1.21
H 2.14 -0.81 -0.12
H 1.40 -0.60 1.47

Transition state (Å), 151 kJ/mol above it:
O 0.37 -0.51 -1.53
N 0.11 -1.35 0.07
C -1.21 -0.71 0.29
C -1.09 0.83 0.20
Si 0.67 1.03 -0.46
C 1.08 -0.60 0.75
H 1.16 -1.01 -1.76
H -1.52 -1.05 1.28
H -1.89 -1.11 -0.44
H -1.84 1.23 -0.46
H -1.19 1.31 1.17
H 1.54 1.94 0.35
H 0.74 1.78 -1.75
H 2.05 -1.08 0.77
H 0.75 -0.21 1.71

Product (Å), at -231 kJ/mol:
O 0.61 0.02 -2.29
N 0.42 -1.03 0.51
C -0.92 -0.48 0.42
C -0.85 0.99 0.03
Si 0.45 1.31 -1.29
C 0.80 -1.50 1.62
H 0.85 -0.77 -1.81
H -1.47 -0.63 1.36
H -1.44 -1.03 -0.36
H -1.83 1.32 -0.32
H -0.61 1.60 0.90
H 1.73 1.65 -0.63
H 0.05 2.45 -2.14
H 1.80 -1.90 1.71
H 0.16 -1.52 2.50

Changing bonds at start, saddle and product (Å; atoms numbered as listed): O1-N2 1.45, 1.82, 3.00; Si5-C6 1.90, 2.07, 4.06; O1-Si5 3.02, 1.89, 1.64


OC1=C(F)OCCC1 → O=C1CCCOC1F

Reactant (Å):
O 0.36 2.43 0.47
C 0.03 1.13 0.19
C -1.22 0.72 0.00
F -2.24 1.58 0.03
O -1.65 -0.53 -0.23
C -0.66 -1.51 0.12
C 0.69 -1.14 -0.48
C 1.18 0.18 0.11
H -0.44 2.95 0.51
H -1.04 -2.45 -0.27
H -0.59 -1.56 1.21
H 0.58 -1.05 -1.56
H 1.40 -1.94 -0.28
H 1.96 0.62 -0.51
H 1.61 0.03 1.10

Transition state (Å), 285 kJ/mol above it:
O 0.29 2.51 0.82
C 0.01 1.26 0.33
C -1.29 0.73 0.29
F -2.33 1.50 0.47
O -1.65 -0.48 -0.11
C -0.63 -1.49 0.03
C 0.69 -1.00 -0.54
C 1.14 0.26 0.20
H -0.12 2.07 -0.51
H -1.02 -2.35 -0.50
H -0.53 -1.72 1.09
H 0.55 -0.79 -1.60
H 1.43 -1.79 -0.45
H 1.97 0.74 -0.31
H 1.47 0.02 1.21

Product (Å), at -32 kJ/mol:
O 0.27 2.23 1.16
C 0.13 1.26 0.47
C -1.25 0.96 -0.15
F -2.17 1.00 0.88
O -1.31 -0.25 -0.79
C -0.63 -1.28 -0.06
C 0.86 -1.10 -0.25
C 1.28 0.33 0.13
H -1.52 1.73 -0.86
H -0.99 -2.22 -0.47
H -0.92 -1.23 0.99
H 1.09 -1.30 -1.29
H 1.39 -1.83 0.36
H 1.81 0.81 -0.70
H 1.95 0.36 0.98

Changing bonds at start, saddle and product (Å; atoms numbered as listed): O1-H9 0.96, 1.45, 2.75; C3-H9 2.42, 1.95, 1.09


CCC[C@@](O)(F)[C@@H](C)Cl → CCCC(=O)C(C)Cl.F (loss of hydrogen fluoride)

Reactant (Å):
C 2.19 -1.58 0.96
C 1.33 -0.75 0.01
C -0.14 -0.86 0.39
C -1.12 -0.24 -0.59
O -1.05 -0.94 -1.77
F -2.39 -0.44 -0.03
C -1.08 1.28 -0.77
C -0.95 2.05 0.52
Cl 0.22 1.78 -1.91
H 3.25 -1.52 0.69
H 1.90 -2.63 0.92
H 2.09 -1.24 1.99
H 1.47 -1.09 -1.01
H 1.65 0.29 0.05
H -0.32 -0.44 1.37
H -0.42 -1.92 0.44
H -1.47 -0.43 -2.47
H -2.01 1.54 -1.28
H -1.06 3.11 0.34
H -1.74 1.73 1.21
H 0.01 1.87 0.98

Transition state (Å), 174 kJ/mol above it:
C 2.23 -1.68 0.93
C 1.47 -0.80 -0.06
C -0.03 -0.79 0.28
C -0.83 -0.11 -0.78
O -1.12 -0.76 -1.85
F -2.62 -0.46 -0.27
C -0.98 1.40 -0.81
C -1.07 2.08 0.54
Cl 0.45 1.99 -1.72
H 3.29 -1.68 0.71
H 1.88 -2.71 0.88
H 2.09 -1.33 1.95
H 1.60 -1.17 -1.08
H 1.86 0.21 -0.03
H -0.19 -0.32 1.25
H -0.40 -1.82 0.32
H -2.17 -0.84 -1.38
H -1.84 1.62 -1.43
H -1.22 3.14 0.40
H -1.90 1.66 1.09
H -0.15 1.94 1.11

Product (Å), at 5 kJ/mol:
C 2.51 -1.47 0.91
C 1.55 -0.71 0.00
C 0.10 -0.96 0.41
C -0.91 -0.33 -0.52
O -1.60 -1.01 -1.25
F -3.49 0.21 -2.57
C -1.08 1.19 -0.53
C -0.90 1.88 0.80
Cl 0.10 1.83 -1.72
H 3.54 -1.31 0.61
H 2.32 -2.55 0.86
H 2.40 -1.16 1.94
H 1.69 -1.02 -1.04
H 1.78 0.35 0.04
H -0.06 -0.59 1.42
H -0.11 -2.03 0.40
H -2.82 -0.30 -2.18
H -2.06 1.40 -0.96
H -1.09 2.94 0.69
H -1.61 1.47 1.53
H 0.11 1.74 1.18

Bond lengths, start to saddle to product (Å; atoms in order): C4-F6 1.41, 1.90, 3.35; O5-H17 0.96, 1.15, 1.69; F6-H17 2.61, 1.25, 0.94